Calculated reactions, lowest barriers found (electronic energies, gas phase; products apart; from a machine-learned potential, ±0.6 kcal/mol)

reactant: CC(C=S)N=C=CCCl
product: C/C=C\SC(C#N)CCl
reaction energy: -25.4 kcal/mol
barrier: 11.5 kcal/mol

reactant: CC(C=S)N=C=CCCl
product: C/C=C/SC(C#N)CCl
reaction energy: -26.1 kcal/mol
barrier: 12.5 kcal/mol

reactant: CC(C=S)N=C=CCCl
product: CC1=N/C(=C/CCl)SC1
reaction energy: -38.7 kcal/mol
barrier: 23.8 kcal/mol

reactant: CC(C=S)N=C=CCCl
product: C=CC=S.N#CCCCl
reaction energy: -9.1 kcal/mol
barrier: 31.6 kcal/mol

reactant: CC(C=S)N=C=CCCl
product: CC=C=S.N#CCCCl
reaction energy: -6.0 kcal/mol
barrier: 46.1 kcal/mol

reactant: CC(C=S)N=C=CCCl
product: Cc1csc(CCCl)n1
reaction energy: -54.3 kcal/mol
barrier: 58.3 kcal/mol